Loss of methane, calculated (electronic energies, gas phase; products apart; closed-shell steps only)

(reaction energy, barrier; eV)
CC[C@@H]1C(N)=C[SiH2][C@]1(C)N | C.CCC1C(=N)[SiH2]C=C1N | +0.55 ± 0.03 | 3.42 ± 0.09
CC/C(O)=C(\N)C(C)CC | C.C=C(O)C(=N)C(C)CC | +0.52 ± 0.03 | 2.98 ± 0.03
C=NCCC(C)S | C.C=NCCC=S | +0.92 ± 0.02 | 3.91 ± 0.09
C=CC(C=O)O/C=C/COC | C.C=CC(C=O)O/C=C/C=O | -0.26 ± 0.02 | 3.90 ± 0.09
CC[C@@H](C)[C@H](C)O[C@H](C)O | C.CC[C@@H](C)[C@H](C)OC=O | -0.07 ± 0.02 | 3.96 ± 0.02
CC/C=C(\O)PC | C.C=CC(=O)PC | +0.44 ± 0.02 | 2.83 ± 0.02
C[SiH](O)PO | C.O=[SiH]PO | +1.72 ± 0.02 | 2.95 ± 0.02
CC(=O)/C(O)=C/C(C)O | C.CC(=O)C(=O)/C=C\O | +0.27 ± 0.02 | 3.17 ± 0.02
CC(O)=C=C(C)CP | C.CC(=C=C=O)CP | +0.52 ± 0.02 | 4.04 ± 0.03
CC(=O)/C(O)=C/C(C)O | C.CC(=O)/C(O)=C/C=O | +0.30 ± 0.02 | 3.70 ± 0.02
CC/C(O)=C(\N)C(C)CC | C.CC/C=C(\N)C(=O)CC | +0.01 ± 0.03 | 2.74 ± 0.03
C[C@@H]1CP[C@@H]1C | C.CC1C=PC1 | +0.84 ± 0.02 | 3.93 ± 0.09